Calculated reactions, lowest barriers found (gas phase, electronic energies; relative to separate molecules; machine-learned potential, ±0.04 eV)

**CCC1=NCC1.O=C1NN=C1F**
1. CC[C@@]1(N2NC(=O)[C@H]2F)CC=N1; activation energy 1.13 eV; ΔE = -1.10 eV  (addition)